Lowest calculated barriers found (gas phase, electronic energies; relative to separate molecules; ±0.02 eV)

{
 "reactant": "C=C(C)CN.CNC",
 "reactions_ev": [
  {
   "product": "CN(C)C(C)(C)CN",
   "reaction_energy": -0.82,
   "barrier": 2.0,
   "type": "addition"
  },
  {
   "product": "CC(CN)CN(C)C",
   "reaction_energy": -0.84,
   "barrier": 2.25,
   "type": "addition"
  },
  {
   "product": "CCC(C)(CN)NC",
   "reaction_energy": -1.06,
   "barrier": 3.66
  },
  {
   "product": "CNCC(C)(C)CN",
   "reaction_energy": -1.05,
   "barrier": 3.81,
   "type": "addition"
  }
 ]
}